Calculated reactions, lowest barriers found (electronic energies, gas phase; reactants and products apart)

reaction, barrier, reaction energy (kcal/mol)
C=CC(F)(S)CC(N)=S >> C=C[C@]1(F)C[C@](N)(S)S1  36.3 ± 0.7  13.1 ± 0.6
C=CC(F)(S)CC(N)=S >> C=C(N)S.C=CC(F)=S  41.3 ± 0.6  31.7 ± 0.6
C=CC(F)(S)CC(N)=S >> C=C(N)SC/C=C(\F)S  44.4 ± 0.6  19.4 ± 0.6
C=CC(F)(S)CC(N)=S >> C=CC(F)(S)CC(=N)S  44.8 ± 0.7  14.7 ± 0.6
C=CC(F)(S)CC(N)=S >> C=CC(=S)CC(N)=S.F  47.1 ± 0.6  6.4 ± 0.6
C=CC(F)(S)CC(N)=S >> C[C@H]1S[C@@]1(F)CC(N)=S  57.5 ± 0.6  -4.7 ± 0.6
C=CC(F)(S)CC(N)=S >> C=CC(F)(S)/C=C(\N)S  57.9 ± 0.6  16.8 ± 0.6
C=CC(F)(S)CC(N)=S >> C=CC(F)=S.CC(N)=S  81.2 ± 0.6  14.9 ± 0.6
FCC1C=CCC1.S >> FC[C@H]1CCC[C@H]1S  44.4 ± 0.6  -18.3 ± 0.6
FCC1C=CCC1.S >> FC[C@H]1CC[C@H](S)C1  45.5 ± 0.6  -19.6 ± 0.6
FCC1C=CCC1.S >> FC[C@H]1CCC[C@@H]1S  46.4 ± 0.6  -19.6 ± 0.6
FCC1C=CCC1.S >> F.SCC1C=CCC1  61.0 ± 0.6  -8.3 ± 0.6
FCC1C=CCC1.S >> F.SC1C=CCCC1  64.5 ± 0.6  -12.9 ± 0.6
C=P.NCC1C=CCC1 >> CPC1C=C(CN)CC1  21.3 ± 0.6  -30.9 ± 0.6
C=P.NCC1C=CCC1 >> NC[C@H]1CC=C[C@H]1CP  24.0 ± 0.6  -23.5 ± 0.6
C=P.NCC1C=CCC1 >> CPNCC1C=CCC1  28.4 ± 0.6  -33.8 ± 0.6
C=P.NCC1C=CCC1 >> NC[C@H]1CC[C@H]2PC[C@@H]12  35.1 ± 2.1  -29.4 ± 0.6
C[C-]1[S+]2OC12F >> CC(=S)C(=O)F  20.3 ± 2.0  -41.7 ± 0.4
O[C]CF >> C=C=O.F  23.7 ± 0.3  -41.5 ± 0.3
O[C]CF >> O/C=C\F  23.8 ± 0.3  -41.4 ± 0.3
O[C]CF >> CF.[C-]#[O+]  67.3 ± 0.4  -49.2 ± 0.3
CC/C=N\C(=O)NCS >> C/C=C/N=C(\O)NCS  33.8 ± 0.6  13.0 ± 0.6
CC/C=N\C(=O)NCS >> C=S.CC/C=N\C(=N)O  39.9 ± 0.6  37.7 ± 0.6
CC/C=N\C(=O)NCS >> CC/C=[NH+]\C([O-])=N\CS  45.2 ± 0.6  26.6 ± 0.6
CC/C=N\C(=O)NCS >> C/C=C\N=C=O.NCS  54.4 ± 0.6  21.6 ± 0.6
CC/C=N\C(=O)NCS >> C=NC(=O)/N=C\CC.S  61.8 ± 0.7  30.6 ± 0.6
CC/C=N\C(=O)NCS >> CC1CN=C(NCS)O1  62.6 ± 0.6  2.1 ± 0.6